Calculated reactions, lowest barriers found (gas phase, electronic energies; products apart; closed-shell steps only; from a machine-learned potential, ±0.5 kcal/mol)

**CO/C(=C/N)CC(C)C**

| product | barrier (kcal/mol) | reaction energy (kcal/mol) |
|---|---|---|
| C=C(CN)OC.C=CC | 64 | 25 |
| CC(C)C[C@@H]1OC[C@H]1N | 79 | 2 |
| CO[C@]1(CN)C[C@@H](C)C1 | 107 | 7 |

**C=C([SiH3])N(O)OC**

| product | barrier (kcal/mol) | reaction energy (kcal/mol) |
|---|---|---|
| CO/[N+]([O-])=C(/C)[SiH3] | 34 | -10 |
| C/C([SiH3])=N/O.C=O | 34 | -27 |
| C=C=NO.CO[SiH3] | 36 | -26 |
| CO/N=C(\[SiH3])CO | 41 | -36 |
| C=C([SiH3])N=O.CO | 42 | -1 |